Calculated reaction energies (gas phase, electronic energies; products apart; closed-shell steps only; ±0.6 kcal/mol)

Reactant: CC1=C(F)C=NC(=O)C1
Product: C=C(C)/C(F)=C\N=C=O
Reaction energy: 7.5 kcal/mol

Reactant: CC1=C(F)C=NC(=O)C1
Product: Cc1cc(=O)[nH]cc1F
Reaction energy: -20.4 kcal/mol

Reactant: CC1=C(F)C=NC(=O)C1
Product: Cc1cc(O)ncc1F
Reaction energy: -23.1 kcal/mol

Reactant: CC1=C(F)C=NC(=O)C1
Product: C=C1CC(O)=NC=C1F
Reaction energy: 3.2 kcal/mol

Reactant: CC1=C(F)C=NC(=O)C1
Product: CC1=C(F)[C]NC(=O)C1
Reaction energy: 28.2 kcal/mol

* * *

Reactant: CN1SCNN1CCN
Product: C/[N+]([S-])=N/CCN.C=N
Reaction energy: 4.1 kcal/mol

Reactant: CN1SCNN1CCN
Product: C=CN1NCSN1C.N
Reaction energy: 9.5 kcal/mol

Reactant: CN1SCNN1CCN
Product: C=CN.CN1NNCS1
Reaction energy: 17.3 kcal/mol

* * *

Reactant: CN[C@@]1(C)CCC[Si@H]1C
Product: C=C1CCC[SiH]1C.CN
Reaction energy: 16.6 kcal/mol

Reactant: CN[C@@]1(C)CCC[Si@H]1C
Product: CC1=CCC[SiH]1C.CN
Reaction energy: 11.7 kcal/mol

Reactant: CN[C@@]1(C)CCC[Si@H]1C
Product: C.C/N=C1/CCC[SiH]1C
Reaction energy: 11.0 kcal/mol

Reactant: CN[C@@]1(C)CCC[Si@H]1C
Product: C[C-]1CCC[SiH](C)[NH+]1C
Reaction energy: 48.2 kcal/mol

Reactant: CN[C@@]1(C)CCC[Si@H]1C
Product: CCC[SiH](C)/C(C)=N/C
Reaction energy: 7.3 kcal/mol

* * *

Reactant: C=C(C)C(C)(O)/C=C/[SiH3]
Product: CC1(C)[C@@H](C=[SiH2])[C@@]1(C)O
Reaction energy: 24.7 kcal/mol

Reactant: C=C(C)C(C)(O)/C=C/[SiH3]
Product: CC1(C)OC1(C)/C=C/[SiH3]
Reaction energy: 4.9 kcal/mol

Reactant: C=C(C)C(C)(O)/C=C/[SiH3]
Product: C=C(C)C(=C)/C=C/[SiH3].O
Reaction energy: 10.4 kcal/mol

Reactant: C=C(C)C(C)(O)/C=C/[SiH3]
Product: C.C=C(C)C(=O)/C=C/[SiH3]
Reaction energy: 5.5 kcal/mol